[R]CC(=O)ON=CCCl: computed barriers for 5 substituents R (electronic energies, gas phase; products apart; lowest routes found; machine-learned potential, ±0.7 kcal/mol)

R = cyclobutyl: O=C(CC1CCC1)O/N=C/CCl → N#CCCl.O=C(O)CC1CCC1

| R | barrier relative to R = H (kcal/mol) | reaction energy (kcal/mol) |
|---|---|---|
| H | 0.0 | -30.8 |
| 4-chlorophenyl | 0.0 | -30.4 |
| cyclobutyl | +0.7 | -30.5 |
| hydroxymethyl | +1.4 | -30.7 |
| aminomethyl | +1.5 | -30.6 |
(R = H: 37.7 kcal/mol)